Computed reactions and their energies (gas phase, electronic energies; products apart; closed-shell steps only; machine-learned potential, ±0.6 kcal/mol)

reactant: C[C:1]1(C(N)[NH2:2])C[O:3]1
product: C[C@@:1]1(C[O-:3])[C@@H](N)[NH2+:2]1
bonds: broken C1-O3; formed C1-N2
reaction energy: +53 kcal/mol

reactant: C[C:1]1(C(N)N)[CH2:2][O:3]1
product: C[CH:1](C(N)N)[CH:2]=[O:3]
bonds: broken C1-O3, C2-H4; formed C1-H4
reaction energy: -19 kcal/mol

reactant: CC1([CH:1]([NH2:2])[NH2:3])CO1
product: CC1([CH:1]=[NH:2])CO1.[NH3:3]
bonds: broken C1-N3, N2-H4; formed N3-H4
reaction energy: +16 kcal/mol

reactant: NC(N)[C:2]1([CH3:1])C[O:3]1
product: NC(N)[C:2](C[OH:3])=[CH2:1]
bonds: broken C1-H4, C2-O3; formed O3-H4
reaction energy: -7 kcal/mol

reactant: C[C:1]1([CH:2](N)N)C[O:3]1
product: C[C:1](C[OH:3])=[C:2](N)N
bonds: broken C1-O3, C2-H4; formed O3-H4
reaction energy: -14 kcal/mol

reactant: C[C:1]1([CH:2](N)[NH2:3])CO1
product: C[CH:1]1CO1.N[CH:2]=[NH:3]
bonds: broken C1-C2, N3-H4; formed C1-H4
reaction energy: +14 kcal/mol

* * *

reactant: O=C(ON=[C:2]=N[NH2:1])C1=CC1
product: O=C(O/N=[CH:2]/N=[NH:1])C1=CC1
bonds: broken N1-H3; formed C2-H3
reaction energy: -9 kcal/mol

reactant: NN=C=NOC(C1=C[CH2:2]1)=[O:1]
product: NN=C=NOC(=C1C=[CH:2]1)[OH:1]
bonds: broken C2-H3; formed O1-H3
reaction energy: +31 kcal/mol

* * *

reactant: C[C@H]1CC(=O)C[CH2:1][C@H:2]1[Cl:3]
product: CC1CC(=O)C[CH:1]=[CH:2]1.[ClH:3]
bonds: broken C1-H4, C2-Cl3; formed Cl3-H4
reaction energy: +20 kcal/mol

reactant: C[C@@H]1[C@H](Cl)CCC(=[O:2])[CH2:1]1
product: C[C@@H]1[C@H](Cl)CCC([OH:2])=[CH:1]1
bonds: broken C1-H3; formed O2-H3
reaction energy: +10 kcal/mol

reactant: C[C@@H:1]1[C@H](Cl)CC[C:3](=O)[CH2:2]1
product: C[C:1](C(Cl)CC[CH:3]=O)=[CH2:2]
bonds: broken C1-H4, C2-C3; formed C3-H4
reaction energy: +26 kcal/mol

reactant: C[C@@H]1[C@H](Cl)C[CH2:3][C:2](=O)[CH2:1]1
product: C[C@H]([C@H](Cl)C[CH3:3])[CH:1]=[C:2]=O
bonds: broken C1-H4, C2-C3; formed C3-H4
reaction energy: +25 kcal/mol